Computed reactions, easiest found (gas phase, electronic energies; relative to the pair in contact; products in contact; machine-learned potential)

# ClC1=CC1.[Cl-]

| product | barrier (kcal/mol) | reaction energy (kcal/mol) |
|---|---|---|
| Cl[C-]1CC1Cl | 23.7 ± 0.3 | 18.2 ± 0.3 |
| C=C=CCl.[Cl-] | 29.3 ± 0.3 | -19.2 ± 0.3 |
| C#CCCl.[Cl-] | 38.7 ± 2.0 | -18.8 ± 0.3 |
| [CH2-]C=C(Cl)Cl | 45.6 ± 0.4 | 2.2 ± 0.4 |

# C1=C(Cc2ccccc2)C1.C=[NH2+]

| product | barrier (kcal/mol) | reaction energy (kcal/mol) |
|---|---|---|
| C[NH2+]C1C=C1Cc1ccccc1 | 12.3 ± 0.9 | -27.5 ± 0.9 |
| [NH2+]=CC1C=CCC(CC2=CC2)=C1 | 49.7 ± 0.9 | 9.5 ± 0.8 |

# CP(C)C1=CC1.[NH4+]

| product | barrier (kcal/mol) | reaction energy (kcal/mol) |
|---|---|---|
| C[PH+](C)C1=CC1.N | 2.2 ± 0.5 | -5.0 ± 0.5 |
| CP(C)[C+]1CC1.N | 14.3 ± 0.5 | -6.1 ± 0.5 |
| N.[CH2+]/C=C\P(C)C | 31.2 ± 0.5 | -20.8 ± 0.5 |

# C[S-].NCC1=CC1

| product | barrier (kcal/mol) | reaction energy (kcal/mol) |
|---|---|---|
| CSC1C[C-]1CN | 13.9 ± 0.5 | 4.8 ± 0.5 |
| CSC1(CN)[CH-]C1 | 16.6 ± 0.5 | 4.1 ± 0.5 |
| [CH2-]/C(=C/SC)CN | 28.6 ± 0.5 | -25.5 ± 0.5 |
| [CH-]=C(CN)CSC | 31.9 ± 0.5 | -1.0 ± 0.5 |

# C1=CC1.O=N[O-]

| product | barrier (kcal/mol) | reaction energy (kcal/mol) |
|---|---|---|
| O=NOC1[CH-]C1 | 24.8 ± 0.4 | 21.0 ± 0.4 |
| [CH-]=CCON=O | 35.2 ± 0.5 | 13.9 ± 0.5 |
| C=CC=O.[N-]=O | 35.9 ± 0.5 | -18.3 ± 2.1 |

# CC#CC1=CC1.CC#[O+]

| product | barrier (kcal/mol) | reaction energy (kcal/mol) |
|---|---|---|
| CC#CC1=CCC(C)=[O+]1 | 6.5 ± 0.4 | -63.4 ± 0.4 |
| C=C=C(C(C)=[OH+])C1=CC1 | 7.5 ± 0.4 | -22.8 ± 0.4 |

# Fc1ccc(C2=CC2)cc1.O=N[O-]

| product | barrier (kcal/mol) | reaction energy (kcal/mol) |
|---|---|---|
| O=NOC1(c2ccc(F)cc2)[CH-]C1 | 27.6 ± 1.0 | 22.5 ± 0.9 |
| O=NOC/C=[C-]/c1ccc(F)cc1 | 34.4 ± 1.0 | 8.0 ± 0.9 |
| [CH2-]/C=C(/ON=O)c1ccc(F)cc1 | 39.2 ± 0.9 | -11.9 ± 1.0 |

# Clc1ccc(C2=CC2)cc1.[NH4+]

| product | barrier (kcal/mol) | reaction energy (kcal/mol) |
|---|---|---|
| Clc1ccc([C+]2CC2)cc1.N | 10.3 ± 0.8 | -1.3 ± 0.8 |
| [NH3+]C1CC(Cl)=CC=C1C1=CC1 | 35.2 ± 0.8 | 14.2 ± 0.8 |